Isomers, calculated energies in kcal/mol (gas phase, electronic energies; best shapes found; ±0.7 kcal/mol)

| isomer | energy |
|---|---|
| C=C(C(=C)N(C)C)N(C)C | 0.0 |
| C=C1N(C)CC1(C)N(C)C | 5.5 |
| C=C1N(C)[CH-]C1(C)[NH+](C)C | 69.2 |

---

| isomer | energy |
|---|---|
| N=CC(=N)OCC/N=C\O | 0.0 |
| N=CC1=NN(CO)CCO1 | 9.6 |
| N=C/C=N/N(CO)CC=O | 22.9 |
| N=C=C1NN(CO)CCO1 | 50.1 |